Computed reactions and their energies (electronic energies, gas phase; closed-shell steps only; ±3 kJ/mol)

# C=C[C@H](F)[C@H](ON)[C@@H](N)N=C
  C=C[C@H](F)[C-](O[NH3+])[C@@H](N)N=C   reaction energy +251 kJ/mol